Calculated relative energies of isomers, kcal/mol (electronic energies, gas phase; best shapes found; from a machine-learned potential)

isomer,energy
CC(=O)SCO,0.0
CC(=S)OCO,7.2 ± 0.4
C=C(S)OCO,27.4 ± 0.4
CC1(S)OCO1,30.1 ± 0.5

isomer,energy
CCC(=COC)CC,0.0
C/C=C(\CC)COC,2.1 ± 0.3
CC[C@H]1[C@H](C)[C@H]1OC,8.5 ± 0.3

isomer,energy
[OH+]=CCCc1ccccc1,0.0
OCC1CC12C=C[CH+]C=C2,11.8 ± 0.4
c1ccc(CC2C[OH+]2)cc1,19.1 ± 0.4
C=[O+]CCc1ccccc1,20.8 ± 0.4

isomer,energy
O=NOCOC(=S)Cc1ccc(Cl)cc1,0.0
O=[N+]([O-])COC(=S)Cc1ccc(Cl)cc1,2.9 ± 1.1
O=NCOC(Cc1ccc(Cl)cc1)=S=O,17.4 ± 1.1
[O-]/[N+](O)=C\OC(=S)Cc1ccc(Cl)cc1,20.6 ± 1.1

isomer,energy
CCC1O/C(=C(/C)N)C[SiH2]1,0.0
C=C(N)[C@H]1C[SiH2][C@H](CC)O1,1.8 ± 0.7
C=C1O[C@H](CC)[SiH2][C@@]1(C)N,8.6 ± 0.7
C=C(N)C(=C)OC([SiH3])CC,23.1 ± 0.7
CCC([SiH3])OC1=C(N)CC1,32.4 ± 0.7
[CH2-]C1=C([NH3+])C[SiH2]C(CC)O1,60.3 ± 0.7

isomer,energy
NC(=O)CC(=S)OCCF,0.0
NC(=O)/C=C(\S)OCCF,8.4 ± 0.7
N/C(O)=C\C(=S)OCCF,10.1 ± 0.7
N=C(O)CC(=S)OCCF,10.9 ± 0.7